Hydrogen transfer between molecules: 5 computed examples (gas phase, no zero-point energy; relative to separate molecules; products in contact)

barrier, reaction energy in kcal/mol
CC(=N)S.[CH2-][S+](C)C → CC(=N)[S-].C[S+](C)C: -4.7 ± 0.6, -26.4 ± 0.6
C[Si](C)(C)/C=C/O.[CH2-][S+](C)C → C[S+](C)C.C[Si](C)(C)/C=C/[O-]: -3.3 ± 0.8, -12.4 ± 0.8
CC(Cl)=C=CN.NC(=S)OC=S → C/C(Cl)=C/C=[NH2+].N=C([S-])OC=S: 8.9 ± 0.8, -10.3 ± 0.8
CC(N)=C=CS.CCN=C=C=O → CC(N)=C=C=[SH+].CC[N-]C=C=O: 25.8 ± 2.2, 11.6 ± 2.2
N/C=C\[S+]1[BH2-]C1.NC(=S)C(=O)F → N=C([S-])C(=O)F.[NH2+]=CC[S+]1[BH2-]C1: 28.9 ± 0.9, 17.9 ± 0.8